Loss of ethanol, calculated barrier (electronic energies, gas phase; closed-shell steps only)

barrier in kcal/mol
CCOC(C)(Cl)SCC → C=C(Cl)SCC.CCO: 78.7 ± 0.7
B/N=N/C(/C=C\N)OCC → B/N=N/C=C/C=N.CCO: 46.7 ± 0.7
C/C=C(/CCC)C(=O)OCC → C=CC(=C=O)CCC.CCO: 62.2 ± 0.5
CCC(CC)C(S)CCO → CCC(C=S)CC.CCO: 90.3 ± 2.1
CCOC(O)(F)OC → CCO.COC(=O)F: 41.9 ± 0.6
CCOP(C)C → C=PC.CCO: 61.9 ± 0.4
CCO[C@]1(C)C[C@@H](C)[Si@@H]1O → C=C1C[C@@H](C)[Si@@H]1O.CCO: 59.6 ± 0.7